Loss of methylamine: 6 computed examples (gas phase, no zero-point energy; products apart; closed-shell steps only; from a machine-learned potential, ±0.5 kcal/mol)

(barrier, reaction energy; kcal/mol)
CNC1CCCN1 → C1=NCCC1.CN: 58.3, 12.0
CNC(O)C(=C=CF)ON → CN.NOC(=C=CF)C=O: 38.3, 13.7
CNN(C)C(C)=N → C=NC(C)=N.CN: 72.3, 1.7
C[BH-]1[NH2+]C1(N)CN → CN.C[BH-]1[NH+]=C1N: 85.2, 25.9
CNC/N=C(\C#N)CO → C=N/C(C#N)=C\O.CN: 59.0, 10.3
CNC(=N)C(C)OC → CN.COC(C)C#N: 66.8, 17.8